Calculated relative energies of isomers, kcal/mol (electronic energies, gas phase; best shapes found; ±0.5 kcal/mol)

C/N=C(/C)C(C)(C)C=O < CC1=C(C)N(C)OC1C < [CH2-]C1=C(C)C(C)O[NH+]1C
0.0, 26.3, 81.1

COC(Br)CS < COC(S)CBr < COCC(S)Br < COC[CH-][SH+]Br
0.0, 2.5, 6.5, 33.6

CC[C@H](C)[C@H](C)C(N)=O < CC[C@H](C)[C@@H](C)C(N)=O < CC[C@H](C)[C@H](C)C(=N)O < CCC(C)/C(C)=C(\N)O
0.0, 0.4, 11.5, 22.6

C=C(O)/C(C)=N/C < C=C(O)/C(C)=N\C < CC1=C(O)CN1C < CN1C[C@H]2O[C@]21C
0.0, 8.5, 26.4, 34.4

O=C=N[Si]1(F)CS1 < O=C=N[SiH](F)C=S < N#CO[Si]1(F)CS1 < O=C=N[Si]1(F)[CH-][SH+]1 < N#COC[Si](F)=S
0.0, 18.4, 24.6, 53.6, 56.2

C/C=N/CC=C=S < C#CSC(C)N=C < C/C=N/CC1=CS1
0.0, 17.5, 28.2

NCCC1=CC[SiH2]S1 < NCC/C=C/C[SiH]=S < NCC=C=CC[SiH2]S < C=CC(CCN)[S+]=[SiH-]
0.0, 13.1, 31.2, 38.0

S=C=NCS < C=NC(=S)S < SC1=NCS1 < S=C/N=C/S
0.0, 12.4, 14.1, 15.0

C=C=C(C)/C(=C/N)NC < C#C/C(C)=C(\CN)NC < C=C=C(C)C1(CN)CN1 < C=C=C(C)C1(NC)CN1 < C#C[C@H](C)[C@]1(NC)CN1
0.0, 4.4, 11.7, 17.2, 18.9

C[C@H]1OC(=O)[C@H]1N < CC(O)C(N)=C=O < C=CO/C(O)=C/N
0.0, 21.2, 27.9